[1,3] shift of a group: 6 computed examples (gas phase, electronic energies; closed-shell steps only; from a machine-learned potential)

barrier, reaction energy in kcal/mol
N#CCN1C=CNC=C1>>N#CCC1C=NC=CN1  38 ± 2  -14 ± 1
O=C1SC12CC2>>S=C1OC12CC2  39 ± 1  21 ± 1
CC(=O)C1S/C1=C(\C)N>>CC(=O)/C=C1\SC1(C)N  23 ± 2  -5 ± 1
CCO/C(N)=C(\C)Cl>>CCC(C)(Cl)C(N)=O  51 ± 2  -34 ± 1
C[C@]1(O)C[C@H]1N=C(N)N>>CC1(O)C=NC(N)(N)C1  61 ± 2  -11 ± 1
CNC(=C(F)F)C(C)CNO>>CC(CNO)C(=N)C(C)(F)F  72 ± 2  -26 ± 1